Hydrogen shift, calculated (electronic energies, gas phase; closed-shell steps only; machine-learned potential)

reaction energy in kcal/mol
Cl[C@H]1C[C@@H]2C=C1OC2>>Cl[C@H]1C[C@H]2[CH-][O+]=C1C2  -1.7 ± 2.1
C=CC1(OC)OC=[S+][BH-]1O>>C=CC1(OC)OCSB1O  -26.6 ± 0.7
N#CC1C=CNC1>>N#CC1[CH-][NH+]=CC1  30.8 ± 0.5
C[C@]12CCNC1=C=N[C@@H]2Br>>C[C@]12CCN[C@@H]1C#[N+][C-]2Br  25.0 ± 0.8
CC1(NN)CNNCC1=S>>C[C@]1(NN)C[NH+]=NC[C@H]1[S-]  27.8 ± 2.2
C[C@H]1BNC2=C[C@@H]21>>C[C@H]1B=[NH+][C-]2C[C@@H]21  28.9 ± 2.1
C=C1N=C[C@H](C)[C@@H](CC=O)N1>>C=C1[N-]C=C(C)C(CC=O)[NH2+]1  36.2 ± 0.8
CC1=NC(C)CC(=O)N1C>>CC1=[N+](C)C([O-])=CC(C)N1  32.3 ± 0.7
CC1CC(=C=S)CC1=O>>CC1=C([O-])CC(C#[S+])C1  45.6 ± 2.1
CS/C(N)=C1/CCSNC1C>>CSC(=[NH2+])[C@H]1CCS[N-][C@H]1C  47.7 ± 2.1
CC1=N[C@]2(C)CC[C@H]1N2>>CC1=N[C@]2(C)C[CH-][C@H]1[NH2+]2  66.2 ± 0.7
C=CC(N=C=O)c1ccccc1>>C=C/C(N=C=O)=C1/C=CC=CC1  21.0 ± 0.8